Calculated relative energies of isomers, kcal/mol (gas phase, no zero-point energy; best shapes found; machine-learned potential)

NC1=NSNC=C1Cl  0.0
NC1=C(Cl)C2NSN12  47.3 ± 0.6
NC1=C(Cl)C([NH+]=S)[N-]1  48.4 ± 2.1
[NH-]C1=C(Cl)C([NH+]=S)N1  52.4 ± 2.1
[NH-]C1=C(Cl)C2NS[NH+]12  77.2 ± 0.6

---

COC(OC=O)/C(S)=C/S  0.0
CO[C@@H]1O[C@@H](O)S/C1=C\S  2.6 ± 0.7
COC(O)/C(=C/S)SC=O  3.1 ± 0.7